[3,3] sigmatropic shift: 6 computed examples (gas phase, no zero-point energy; closed-shell steps only; machine-learned potential, ±0.6 kcal/mol)

(barrier; kcal/mol)
- O=C1C[C@@H]2C(=S)[C@@H]2O1 → O=C1CC2C=C2SO1: 63.6
- O=C=C1N=COC1=O → O=C=C1C(=O)N1C=O: 55.7
- O=NCOC1=CCO1 → C=NOC1COC1=O: 22.0
- C=C1COC(=C)C(O)C1 → C=C1CCC(=O)C(O)C1: 36.5
- C=CC1C=C1N=C=O → O=C1CC=CC=C=N1: 25.7
- C=C(Cl)CC(C)(C#N)OCO → C=C(Cl)CN=C=C(C)OCO: 53.9